Substituent effects on [R]CC(=O)C=C with methanethiolate (hydrogen transfer between molecules), computed (gas phase, no zero-point energy; relative to the pair in contact; lowest routes found; from a machine-learned potential, ±0.6 kcal/mol)

R = dihydroxyboryl: C=CC(=O)CB(O)O.C[S-] → C=CC(=O)C=[B-](O)O.CS

barrier, kcal/mol
C#CCC(=O)C=C.C[S-] → C#C/C=C(\[O-])C=C.CS: 7.4
C=CC(=O)CCF.C[S-] → C=C/C([O-])=C/CF.CS: 9.1
C=CC(=O)CN(C)C.C[S-] → C=C/C([O-])=C/N(C)C.CS: 12.6
C=CC(=O)CC1CC1.C[S-] → C=C/C([O-])=C/C1CC1.CS: 12.9
C=CC(C)=O.C[S-] → C=CC(=C)[O-].CS: 14.9
C=CC(=O)CBr.C[S-] → C=C/C([O-])=C/Br.CS: 16.0
C=CC(=O)CB(O)O.C[S-] → C=CC(=O)C=[B-](O)O.CS: 20.4